Loss of hydrogen fluoride: 15 computed examples (gas phase, no zero-point energy; products apart; closed-shell steps only)

barrier, reaction energy in kcal/mol
C[C@@]1(Br)C[C@@H](F)C(=S)O1 | CC1(Br)C=CC(=S)O1.F | 61.7 ± 0.6 | 5.7 ± 0.6
OC(F)CCF | F.O=CCCF | 46.1 ± 0.4 | 13.1 ± 0.4
CC1(F)C=CCC1=N | C=C1C=CCC1=N.F | 54.5 ± 0.6 | 10.2 ± 0.6
OC(Br)COC(F)(F)F | F.FC1(F)OCC(Br)O1 | 66.2 ± 0.6 | 5.5 ± 0.6
CC(C)(C)CC(O)CF | CC1(C)CCC(O)C1.F | 90.9 ± 0.6 | -2.6 ± 0.6
C=CSC(C)(O)F | C=CSC(C)=O.F | 36.3 ± 0.5 | -0.1 ± 0.5
CC1(F)C=CCC1=N | CC1=CC=CC1=N.F | 53.4 ± 0.6 | 10.2 ± 0.6
OC(CCF)c1ccc(Cl)cc1 | C=CC(O)c1ccc(Cl)cc1.F | 65.1 ± 0.9 | 14.6 ± 0.8
OCCCC(O)C(F)(F)F | F.OCCCC(O)=C(F)F | 80.2 ± 0.7 | 31.6 ± 0.7
CC(O)C(F)F | C/C(O)=C/F.F | 74.3 ± 0.4 | 17.8 ± 0.4
CC(C)(C)CC(O)CF | CC(C)(C)CC1CO1.F | 68.3 ± 0.7 | 24.3 ± 0.6
OCCC(O)CF | C=C(O)CCO.F | 65.7 ± 0.5 | 6.1 ± 0.5
CC[C@@]1(F)CCO[C@H](SC)S1 | C/C=C1\CCOC(SC)S1.F | 57.1 ± 0.8 | 14.1 ± 0.8
CC(O)C(F)F | CC(F)C=O.F | 78.5 ± 0.4 | 12.4 ± 0.4
OC(F)Cc1ccco1 | F.O/C=C/c1ccco1 | 58.6 ± 0.6 | 17.2 ± 0.6